Reactions found by calculation (gas phase, electronic energies; relative to separate molecules; ±0.8 kcal/mol)

C/[C:3](O)=[N:4]\CN.FC(C1=[N:2]C1)=[CH2:1]>>C[C:3]1(O)[N:2]2CC2=C(F)[CH2:1][N:4]1CN
formed C1–N4, N2–C3
activation energy 25.5 kcal/mol   ΔE -4.8 kcal/mol

C/C([OH:3])=[N:4]\CN.F[C:2](C1=NC1)=[CH2:1]>>CC(=[O:3])[N:4](CN)[C:2](F)(C1=NC1)[CH3:1]
broken O3–H5; formed C1–H5, C2–N4
activation energy 26.0 kcal/mol   ΔE -30.9 kcal/mol

C/[C:3](O)=N\[CH2:4]N.C=C(F)[C:1]1=[N:2]C1>>C=C(F)[C@:1]1([C@:3](C)(O)/N=[CH:4]/N)C[NH:2]1
broken C4–H5; formed C1–C3, N2–H5
activation energy 31.3 kcal/mol   ΔE -34.3 kcal/mol

C/C([OH:3])=[N:4]\CN.C=C(F)[C:1]1=[N:2]C1>>C=C(F)[CH:1]1C[N:2]1[N:4](CN)C(C)=[O:3]
broken O3–H5; formed C1–H5, N2–N4
activation energy 41.2 kcal/mol   ΔE -13.7 kcal/mol